Isomers by computed energy, kJ/mol (gas phase, electronic energies; best shapes found; machine-learned potential)

isomer,energy
O=C(O)C[SiH2]CF,0
C=C(O)O[SiH2]CF,24 ± 2
OC(O)=C[SiH2]CF,92 ± 2

---

isomer,energy
CCC(=O)/N=C\O,0
CC/C(O)=N/C=O,3 ± 2
C/C=C(/O)NC=O,36 ± 2
O/C=N\C1(O)CC1,134 ± 2

---

isomer,energy
N#Cc1ccc(C[SiH3])cc1,0
N#C[C@@H]1C=C[C@@]2(C=C1)C[SiH2]2,195 ± 3
N#CC1=CCC(C[SiH3])=C=C1,317 ± 3

---

isomer,energy
CC(=O)[SiH2]CN,0
C=C(O)[SiH2]CN,32 ± 2
C/C([O-])=[SiH]/C[NH3+],125 ± 2
C[C-](CN)[O+]=[SiH2],128 ± 2

---

isomer,energy
CC1(C)C=CNSC1,0
CC(C)(C=S)CC=N,29 ± 2
CS/N=C\C=C(C)C,39 ± 2
CC/C(C)=C\C=[NH+]/[S-],57 ± 2

---

isomer,energy
C#CCC[SiH2]c1ccc(Cl)cc1,0
ClC1=C[C@H]2C=C=CC[SiH2][C@@H]2C=C1,101 ± 4
ClC1=CCC2(C=C=CC[SiH2]2)C=C1,140 ± 4